Easiest reactions found, calculated (electronic energies, gas phase)

# C=NC1=C(F)C(C)PS1

| product | barrier (kJ/mol) | reaction energy (kJ/mol) | kind |
|---|---|---|---|
| C[C@@H]1PSC2=NC[C@]21F | 189 ± 3 | +30 ± 3 | ring closure (ring of 4) |
| C=NC(=S)/C(F)=C(/C)P | 261 ± 3 | +100 ± 3 |  |
| C=N[C@@H]1SP2[C@@H](C)[C@@]12F | 261 ± 9 | +52 ± 3 |  |
| C/N=C1\SP2[C@@H](C)[C@]12F | 295 ± 3 | +10 ± 3 |  |
| C/N=c1\s[pH]c(C)c1F | 340 ± 3 | -43 ± 3 | [1,5] hydrogen shift |